Calculated barriers (gas phase, no zero-point energy; relative to separate molecules; from a machine-learned potential)

C/C(=[N:1]\C=O)[CH:2]1C[NH:4][CH2:3]1 → C/C([NH:1]C=O)=[CH:2]/C[N:4]=[CH2:3] (rearrangement): broken C2-C3, N4-H5; formed N1-H5; Ea = 36.8 ± 0.6 kcal/mol

C/C(=N\C=O)[CH:1]1[CH2:2][NH:3][CH2:4]1 → C/C(=N\C=O)[CH:1]=[CH2:4].[CH2:2]=[NH:3] (retro-[2+2] cycloaddition): broken C1-C2, N3-C4; Ea = 64.2 ± 2.1 kcal/mol

C[C@@H]1C[O:1][C@@:2](C)([SiH2:3]O)C1 → C[C@@H]1C[O:1][Si@@H:3](O)[C@H:2](C)C1 (rearrangement): broken O1-C2, Si3-H4; formed O1-Si3, C2-H4; Ea = 48.9 ± 0.6 kcal/mol

C[C@@H]1C[O:1][C@:2]([SiH2]O)([CH3:3])C1 → CC(C[OH:1])C[C:2]([SiH2]O)=[CH2:3] (rearrangement): broken O1-C2, C3-H4; formed O1-H4; Ea = 59.4 ± 0.6 kcal/mol

C[C@@H]1C[O:1][C@@:2](C)([SiH2]O)[CH2:3]1 → CC(C[OH:1])/[CH:3]=[C:2](/C)[SiH2]O (rearrangement): broken O1-C2, C3-H4; formed O1-H4; Ea = 60.3 ± 0.6 kcal/mol

C[C@H]1C[C@](C)([SiH2:3]O)[O:2][CH2:1]1 → CC(C[C@@]1(C)[O:2][Si@H:3]1O)[CH3:1] (rearrangement): broken C1-O2, Si3-H4; formed C1-H4, O2-Si3; Ea = 84.2 ± 0.7 kcal/mol

C[C@]1([SiH2]O)C[C@H:1](C)[CH2:2][O:3]1 → CC(C[C:1](C)=[CH2:2])([SiH2]O)[OH:3] (rearrangement): broken C1-H4, C2-O3; formed O3-H4; Ea = 84.6 ± 0.6 kcal/mol

CC1=C[CH:1](CCl)[PH:2]1 → CC(/C=[CH:1]/CCl)=[PH:2] (ring opening): broken C1-P2; Ea = 28.1 ± 0.5 kcal/mol

C[C:1]1=[CH:2]C(CCl)[PH:3]1 → C[C@@H:1]1[C@H:2]2[C@H](CCl)[P:3]12 (rearrangement): broken P3-H4; formed C1-H4, C2-P3; Ea = 53.8 ± 2.1 kcal/mol

C[C:1]1=[CH:2]C(CCl)[PH:3]1 → C[C@@H:1]1[C@H:2]2[C@@H](CCl)[P:3]12 (rearrangement): broken P3-H4; formed C1-H4, C2-P3; Ea = 53.9 ± 2.1 kcal/mol

CC1=C[CH:1]([CH2:2][Cl:3])P1 → CC1=C[C:1](=[CH2:2])P1.[ClH:3] (loss of hydrogen chloride): broken C1-H4, C2-Cl3; formed Cl3-H4; Ea = 61.5 ± 0.5 kcal/mol

CC1=[CH:1][CH:2]([CH2:3][Cl:4])P1 → CC1=[CH:1][CH2:3][CH:2]([Cl:4])P1 (rearrangement): broken C1-C2, C3-Cl4; formed C1-C3, C2-Cl4; Ea = 66.6 ± 0.5 kcal/mol

CC(C)SC([NH2:1])[SH:2] → CC(C)SC([NH3+:1])[S-:2] ([1,3] hydrogen shift): broken S2-H3; formed N1-H3; Ea = 31.4 ± 0.5 kcal/mol

CC(C)[S:1][CH:2](N)[SH:3] → CC(C)[SH:1].N[CH:2]=[S:3] (fragmentation): broken S1-C2, S3-H4; formed S1-H4; Ea = 36.6 ± 0.5 kcal/mol

C[CH:2]([CH3:1])[S:3]C(N)S → C[CH:2]=[CH2:1].NC(S)[SH:3] (loss of propene): broken C1-H4, C2-S3; formed S3-H4; Ea = 72.0 ± 0.5 kcal/mol

CN(O)C1CN1.c1c[c:2]([OH:1])[o:3]n1 → C(/C=N\[OH:3])=[C:2]=[O:1].CN(O)C1CN1 (exchange): broken O1-H4, C2-O3; formed O3-H4; Ea = 31.3 ± 0.9 kcal/mol

C/C(C#[C:2]C(=O)C(C)C)=N/[CH3:1] → CC(=C=[CH:2]C(=O)C(C)C)N=[CH2:1] ([1,5] hydrogen shift): broken C1-H3; formed C2-H3; Ea = 38.5 ± 0.8 kcal/mol

C/N=C(/C)[C:1]#C[C:2](=O)[CH:3](C)[CH3:4] → C/N=C(/C)[CH:1]=C=[C:2]=O.C[CH:3]=[CH2:4] (loss of propene): broken C2-C3, C4-H5; formed C1-H5; Ea = 57.3 ± 0.8 kcal/mol

CC(C)C(=O)C#C/C(=[N:1]\C)[CH3:2] → CC(C)C(=O)C#CC([NH:1]C)=[CH2:2] ([1,3] hydrogen shift): broken C2-H3; formed N1-H3; Ea = 65.4 ± 0.8 kcal/mol

C/C(C#CC(=O)C(C)C)=[N:2]/[CH3:1] → CC(=C=C=C([O-])C(C)C)[NH+:2]=[CH2:1] ([1,2] hydrogen shift): broken C1-H3; formed N2-H3; Ea = 67.8 ± 0.8 kcal/mol

C/C(C#[C:3]C(=O)C(C)C)=[N:2]/[CH3:1] → CC1=C=[C:3](C(=O)C(C)C)[CH2:1][NH:2]1 (rearrangement): broken C1-H4; formed C1-C3, N2-H4; Ea = 88.2 ± 0.8 kcal/mol